Calculated barriers for different R in [R]C=CO with hydrogen bromide (addition) (gas phase, electronic energies; relative to separate molecules; lowest routes found)

R = phenyl: Br.O/C=C/c1ccccc1 → OC(Br)Cc1ccccc1

R,barrier / kcal/mol,reaction energy / kcal/mol
carboxymethyl,17.2 ± 0.6,-22.7 ± 0.6
cyclopropyl,18.2 ± 0.5,-22.1 ± 0.5
H,20.2 ± 0.3,-22.1 ± 0.3
2-hydroxyethyl,20.4 ± 0.5,-21.1 ± 0.5
propargyl,20.9 ± 0.5,-22.5 ± 0.5
4-methoxyphenyl,21.1 ± 0.9,-19.3 ± 0.8
4-fluorophenyl,21.8 ± 0.8,-19.9 ± 0.8
methoxymethyl,22.0 ± 0.5,-22.4 ± 0.5
phenyl,22.3 ± 0.7,-19.9 ± 0.7
dihydroxyboryl,22.6 ± 0.5,-16.2 ± 0.5
4-chlorophenyl,22.9 ± 0.8,-19.5 ± 0.8
methoxy,24.7 ± 0.4,-23.3 ± 0.5
chloro,25.5 ± 0.3,-23.2 ± 0.4
methylsulfonyl,29.7 ± 0.6,-20.0 ± 0.6